Calculated reaction path (gas phase, electronic energies; ±2 kcal/mol)

C[C@H]1S[C@@]1(C)N(C)OS → C/N=C(\C)C(C)[S-].O=[SH+]

20
reactant, positions in Å
C 0.297 -1.148 -2.271
C -0.759 -0.368 -1.543
S -1.886 -1.265 -0.418
C -0.617 0.004 -0.112
C -1.127 1.360 0.318
N 0.539 -0.568 0.535
C 0.415 -0.781 1.962
O 1.707 0.238 0.202
S 2.165 1.499 1.201
H -0.142 -1.683 -3.111
H 0.772 -1.858 -1.602
H 1.057 -0.464 -2.652
H -1.284 0.373 -2.136
H -1.246 1.422 1.399
H -0.442 2.144 -0.002
H -2.094 1.544 -0.143
H 0.190 0.123 2.532
H 1.345 -1.210 2.326
H -0.386 -1.505 2.096
H 1.458 2.502 0.655

20
transition state, 13.9 kcal/mol above the reactant
C 0.345 -1.314 -2.189
C -0.803 -0.656 -1.476
S -1.961 -1.725 -0.582
C -0.649 -0.242 -0.056
C -1.368 0.990 0.419
N 0.334 -0.842 0.632
C 0.484 -0.446 2.007
O 1.919 1.024 -0.385
S 2.517 1.975 0.611
H -0.013 -1.815 -3.087
H 0.825 -2.038 -1.538
H 1.081 -0.558 -2.472
H -1.330 0.092 -2.060
H -1.766 0.867 1.424
H -0.663 1.825 0.428
H -2.189 1.233 -0.250
H 0.731 0.621 2.103
H 1.283 -1.024 2.461
H -0.438 -0.612 2.574
H 1.620 3.006 0.673

20
product, 3.8 kcal/mol relative to the reactant
C 0.614 -1.503 -1.752
C -0.665 -0.928 -1.171
S -1.997 -2.148 -1.089
C -0.514 -0.308 0.202
C -1.650 0.545 0.695
N 0.557 -0.548 0.848
C 0.688 0.032 2.176
O 0.476 2.171 -1.316
S 1.872 2.039 -0.791
H 0.416 -1.926 -2.734
H 1.012 -2.278 -1.101
H 1.370 -0.724 -1.841
H -1.070 -0.155 -1.835
H -2.112 0.105 1.580
H -1.279 1.533 0.967
H -2.417 0.655 -0.066
H 0.865 1.109 2.112
H 1.540 -0.421 2.676
H -0.202 -0.123 2.790
H 2.457 3.231 -1.114

Changing bonds at start, saddle and product (Å; atoms numbered as listed): S3–C4 1.82, 2.05, 2.69; N6–O8 1.46, 2.65, 3.48


CC1=C(NN)C1 → C=C(C)[C]NN (ring opening)

14
reactant, positions in Å
C -1.728 0.873 0.440
C -0.309 0.693 0.075
C 0.722 -0.019 -0.262
N 1.307 -1.220 -0.555
N 0.657 -2.386 -0.072
C 0.960 1.449 -0.287
H -2.249 -0.082 0.473
H -1.823 1.350 1.416
H -2.232 1.512 -0.284
H 2.294 -1.255 -0.361
H -0.052 -2.636 -0.748
H 0.181 -2.163 0.796
H 1.558 1.910 0.497
H 1.021 1.961 -1.246

14
transition state, 50.7 kcal/mol above the reactant
C -1.787 1.176 -0.123
C -0.390 0.630 -0.087
C -0.152 -0.689 -0.165
N 0.959 -1.392 -0.427
N 1.348 -2.497 0.360
C 0.732 1.569 0.060
H -2.509 0.370 -0.239
H -2.012 1.723 0.795
H -1.906 1.877 -0.952
H 1.706 -1.018 -0.990
H 0.723 -3.264 0.147
H 1.202 -2.256 1.333
H 1.369 1.547 0.932
H 1.024 2.210 -0.762

14
product, -3.4 kcal/mol relative to the reactant
C -1.607 1.214 -0.408
C -0.220 0.765 -0.058
C -0.126 -0.492 0.696
N 0.730 -1.300 0.165
N 1.164 -2.497 0.782
C 0.870 1.510 -0.311
H -2.121 0.457 -1.002
H -2.191 1.357 0.500
H -1.586 2.143 -0.972
H 1.278 -1.075 -0.665
H 0.792 -3.271 0.240
H 0.682 -2.502 1.676
H 1.853 1.195 0.014
H 0.788 2.481 -0.778

Changing bonds at start, saddle and product (Å; atoms numbered as listed): C3–C6 1.49, 2.44, 2.45